Ring closure (ring of 4): 10 computed examples (electronic energies, gas phase; closed-shell steps only; ±0.6 kcal/mol)

(barrier, reaction energy; kcal/mol)
C=C(O)/C(=C/N)CC>>CCC1=C(O)CC1N  37.6  11.6
CCC(=C=O)C(=O)C#N>>CCC1=C(C#N)OC1=O  20.2  15.8
C=NC#CCC(=C)N=C>>C=NC#CCC1=NCC1  38.1  1.6
CSCCC(=C=O)C=O>>CSCCC1=COC1=O  19.6  15.3
C=Cc1cc(=O)so1>>O=C1SOC2=CCC12  57.5  34.9
CCC(N)C#CCOC>>CCC1[C-]=C(COC)[NH2+]1  59.7  52.3
C=CC(=C)/N=C/P>>C=CC1=NC(P)C1  35.2  1.4
C=C(NS)/C(=C\C)CO>>CC1CC(NS)=C1CO  46.8  5.5
C=C1OCCC(C)=C1C>>CC1=C2CC1(C)CCO2  84.6  64.6
C#CC(=O)C(=C)Cl>>C#CC1=C(Cl)CO1  54.1  25.5